Partners for CS(=O)(=O)CCl: lowest calculated barriers found (electronic energies, gas phase; reactants and products apart; closed-shell steps only)

dimethylborane: CB(C)O[SH](C)(=O)CCl, barrier 1.16 ± 0.03 eV, ΔE +0.77 ± 0.03 eV
ozone: CS(=O)(=O)C(Cl)OOO, barrier 1.24 ± 0.09 eV, ΔE -1.72 ± 0.03 eV
silane: C[SH](=O)(CCl)O[SiH3], barrier 1.79 ± 0.02 eV, ΔE +0.83 ± 0.02 eV
ethanol: CCOS(C)(=O)(O)CCl, barrier 1.83 ± 0.03 eV, ΔE +1.63 ± 0.03 eV
methanol: COS(C)(=O)(O)CCl, barrier 1.83 ± 0.02 eV, ΔE +1.71 ± 0.02 eV
methanethiol: CSS(C)(=O)(O)CCl, barrier 1.98 ± 0.02 eV, ΔE +1.93 ± 0.02 eV
acetic acid: C=S(=O)(CCl)OC(C)(O)O, barrier 2.29 ± 0.03 eV, ΔE +2.20 ± 0.03 eV
hydrogen cyanide: CS(=O)(=CCl)OC=N, barrier 2.39 ± 0.02 eV, ΔE +1.79 ± 0.02 eV
isoprene: C=CC(C)(C)OS(C)(=O)=CCl, barrier 2.42 ± 0.04 eV, ΔE +1.48 ± 0.03 eV
nitrone: C=NC.COS(=O)(=O)CCl, barrier 3.55 ± 0.03 eV, ΔE -1.26 ± 0.03 eV